[1,3] hydrogen shift: 15 computed examples (gas phase, no zero-point energy; closed-shell steps only)

(reaction energy, barrier; eV)
- NC([SiH3])=C=C=O → NC(=[SiH2])C=C=O: +0.65 ± 0.02, 2.05 ± 0.02
- C=C1C(=N)CCCC1=O → C=C1C(=N)CCC=C1O: +0.28 ± 0.03, 3.00 ± 0.03
- OC=C1CCCC1 → O=CC1CCCC1: -0.30 ± 0.01, 2.88 ± 0.01
- C=C(Cl)C(C#CN)C(=O)CC → C=C(Cl)/C(C#CN)=C(/O)CC: +0.07 ± 0.03, 2.68 ± 0.03
- CB/C(F)=C(/C)N → CBC(F)C(C)=N: +0.39 ± 0.02, 2.26 ± 0.02
- CC1=C(S)C=NC(=C=C=O)C1 → Cc1cc(C=C=O)ncc1S: -1.91 ± 0.03, 1.90 ± 0.03
- BO/C=N/SC(N)=O → BO/C=N/SC(=N)O: +0.64 ± 0.02, 2.12 ± 0.02
- CPNCCCC=N → CPNCC/C=C/N: +0.01 ± 0.02, 3.95 ± 0.03
- C/C(CC=S)=N\S → C/C(=C\C=S)NS: -0.07 ± 0.02, 2.17 ± 0.02
- C[SiH2]C(=O)C1CO1 → C/[SiH]=C(/O)C1CO1: +1.12 ± 0.02, 2.75 ± 0.02
- CSC(O[SiH3])/C(C)=C\N → CS[C@@H](O[SiH3])[C@H](C)C=N: +0.11 ± 0.03, 3.21 ± 0.03
- CNC(=S)C(C)C → C/N=C(/S)C(C)C: +0.66 ± 0.02, 1.70 ± 0.02
- CC(=O)C(=C=C=C=N)NO → CC(=O)C(C#CC#[NH+])N[O-]: +1.52 ± 0.09, 3.11 ± 0.10
- N=C1CN(O)OCC1OS → NC1=CN(O)OCC1OS: +0.18 ± 0.03, 3.01 ± 0.03
- CNC(=S)C(C)C → C[NH2+]C([S-])=C(C)C: +1.53 ± 0.02, 3.36 ± 0.02